Dissociation, calculated barrier and reaction energy (gas phase, electronic energies; products in contact; ±0.7 kcal/mol)

(barrier, reaction energy; kcal/mol)
- C=C(Br)C(Br)(CC)NCS → C=C(Br)/C(CC)=[NH+]\CS.[Br-]: 19.4, 4.9
- NC(Cl)/C(O)=C\CCO → [Cl-].[NH2+]=C/C(O)=C\CCO: 14.9, 4.0
- [N-]=[N+]=NC([O-])(F)Cc1ccc([N+](=O)[O-])cc1 → C=C1C=CC(=[N+]([O-])[O-])C=C1.[N-]=[N+]=NC(=O)F: 28.1, 23.6
- O=C1OC([O-])=CC1F → O=C1C=CC(=O)O1.[F-]: 13.3, 5.5
- C=C(Br)C(Br)(CC)NCS → C=C(Br)/C(CC)=[NH+]/CS.[Br-]: 19.5, 6.6